Computed reactions and their energies (gas phase, electronic energies; reactants and products apart; closed-shell steps only)

reactant: C#CSC(F)=S.CC(C)C(=O)F
product: C=C(OC(F)=C(C)C)SC(F)=S
reaction energy: -8 ± 1 kcal/mol

reactant: C#CSC(F)=S.CC(C)C(=O)F
product: CC(C)=C(F)O/C=C/SC(F)=S
reaction energy: -10 ± 1 kcal/mol

reactant: C#CSC(F)=S.CC(C)C(=O)F
product: C#CSC(F)(S)OC(F)=C(C)C
reaction energy: 17 ± 1 kcal/mol

reactant: C#CSC(F)=S.CC(C)C(=O)F
product: CC(C)C(=O)/C(=C\F)SC(F)=S
reaction energy: -24 ± 1 kcal/mol

reactant: C#CSC(F)=S.CC(C)C(=O)F
product: CC(C)C(=O)C(F)[C]SC(F)=S
reaction energy: 23 ± 1 kcal/mol

reactant: C=C(OC)N(C)C(=C)SC
product: C#CSC.C/N=C(\C)OC
reaction energy: 23 ± 1 kcal/mol

reactant: C=C(OC)N(C)C(=C)SC
product: C#CSC.C/N=C(/C)OC
reaction energy: 27 ± 1 kcal/mol

reactant: C=C(OC)N(C)C(=C)SC
product: C=C=O.CC/C(=N/C)SC
reaction energy: -4 ± 1 kcal/mol

reactant: C=C(OC)N(C)C(=C)SC
product: C=C(OC)N(C)C(=S)CC
reaction energy: -17 ± 1 kcal/mol

reactant: C=C(OC)N(C)C(=C)SC
product: [CH-]=C(SC)[NH+](C)C(=C)OC
reaction energy: 65 ± 1 kcal/mol

reactant: C=C(OC)N(C)C(=C)SC
product: C#COC.C/N=C(\C)SC
reaction energy: 38 ± 1 kcal/mol

reactant: C=C(OC)N(C)C(=C)SC
product: C=CN(C)C(=C)SC.C=O
reaction energy: 13 ± 1 kcal/mol

reactant: C=C(OC)N(C)C(=C)SC
product: C=C1SCCC(OC)N1C
reaction energy: -17 ± 1 kcal/mol

reactant: C=CCCN=C=O.[CH2-][S+](C)C
product: [CH2-]C(CCN=C=O)C[S+](C)C
reaction energy: 21 ± 1 kcal/mol

reactant: C=CCCN=C=O.[CH2-][S+](C)C
product: [CH2-][S+](C)CC(C)CCN=C=O
reaction energy: -23 ± 1 kcal/mol

reactant: C[SiH2]CC(C)CCl
product: C=C(C)C[SiH2]C.Cl
reaction energy: 15 ± 1 kcal/mol

reactant: C[SiH2]CC(C)CCl
product: CCC(Cl)C[SiH2]C
reaction energy: -2 ± 1 kcal/mol

reactant: C[SiH2]CC(C)CCl
product: CC(C)C[SiH](C)Cl
reaction energy: -40 ± 1 kcal/mol

reactant: C[SiH2]CC(C)CCl
product: C.CC(C=[SiH2])CCl
reaction energy: 49 ± 1 kcal/mol

reactant: C[SiH2]CC(C)CCl
product: C=[SiH2].CC(C)CCl
reaction energy: 51 ± 1 kcal/mol

reactant: C=C[C@H]1NC[C@H]1C#CC
product: CC1=C=CCN/C=C/C1
reaction energy: 0 ± 1 kcal/mol

reactant: C=C[C@H]1NC[C@H]1C#CC
product: C=CC1NCC=C=C1C
reaction energy: 3 ± 1 kcal/mol

reactant: CC(=O)CC(=O)OC(C)CC#N
product: C/C=C\C#N.CC(=O)CC(=O)O
reaction energy: 15 ± 1 kcal/mol

reactant: CC(=O)CC(=O)OC(C)CC#N
product: C=CCC#N.CC(=O)CC(=O)O
reaction energy: 19 ± 1 kcal/mol

reactant: CC(=O)CC(=O)OC(C)CC#N
product: C/C(O)=C\C(=O)OC(C)CC#N
reaction energy: 6 ± 1 kcal/mol

reactant: CC(=O)CC(=O)OC(C)CC#N
product: C=C1C[C@](O)(O[C@@H](C)CC#N)O1
reaction energy: 35 ± 1 kcal/mol

reactant: CC(=O)CC(=O)OC(C)CC#N
product: C/C=C/C#N.CC(=O)CC(=O)O
reaction energy: 16 ± 1 kcal/mol

reactant: CC(=O)CC(=O)OC(C)CC#N
product: CC(=O)C[C@]1(O)N=C=C[C@H](C)O1
reaction energy: 64 ± 1 kcal/mol

reactant: CC(=O)CC(=O)OC(C)CC#N
product: C=C=N.C=COC(=O)CC(C)=O
reaction energy: 55 ± 1 kcal/mol

reactant: CC(=O)CC(=O)OC(C)CC#N
product: CC(=O)CC(=O)OC(C)C=C=N
reaction energy: 26 ± 1 kcal/mol

reactant: C=CC(CC)C1=NC1
product: CC/C=C\CCC#N
reaction energy: -41 ± 1 kcal/mol

reactant: C=CC(CC)C1=NC1
product: C=CC(C#[N+][CH2-])CC
reaction energy: 12 ± 1 kcal/mol

reactant: C=CC(CC)C1=NC1
product: [C-]#[N+]CC(C=C)CC
reaction energy: -18 ± 1 kcal/mol

reactant: C=CC(CC)C1=NC1
product: C=CC1(CC)CC1=N
reaction energy: -3 ± 1 kcal/mol

reactant: C=CC(CC)C1=NC1
product: C=CC(=C=NC)CC
reaction energy: -13 ± 1 kcal/mol

reactant: CN1CC1=O.O=C1SC12CC2
product: C=[N+](C)C(=O)CCC([S-])=C=O
reaction energy: -34 ± 2 kcal/mol

reactant: CN1CC1=O.O=C1SC12CC2
product: CN1SC2(CC2)C(=O)CC1=O
reaction energy: -76 ± 1 kcal/mol